Isomers by computed energy, kJ/mol (gas phase, no zero-point energy; best shapes found; from a machine-learned potential, ±4 kJ/mol)

isomer,energy
[O-]CCC(Cl)Cc1ccccc1,0
OCC[C-](Cl)Cc1ccccc1,64
O[CH-]CC(Cl)Cc1ccccc1,147
Cl[CH-]CCOCc1ccccc1,166